[1,3] hydrogen shift, calculated reaction energy (gas phase, electronic energies; closed-shell steps only; from a machine-learned potential, ±0.6 kcal/mol)

(reaction energy; kcal/mol)
- O=C=C(C(=S)Br)C1NC1=O → O=C=C(C(=S)Br)C1N=C1O: +7.6
- C=C(OCC)C(C)C=O → C=C(OCC)/C(C)=C/O: +4.7
- BO/N=C/C(C)COC → BON/C=C(/C)COC: +14.1
- C=N/C(=N\C)C(C)CC → C=N/C(NC)=C(\C)CC: +5.5
- OC1OCNC=C1Cl → [O-][C@@H]1OC[NH+]=C[C@H]1Cl: +35.2
- C=C[C@@](C)(N)[C@@H](N)S → C=C[C@@](C)(N)[C@@H]([NH3+])[S-]: +15.2